Computed reactions and barriers (electronic energies, gas phase; products apart; machine-learned potential)

CN1C[CH:3]([O:2]C#[CH:1])[CH2:4]1 → C(=[CH2:1])=[O:2].CN1C[CH:3]=[CH:4]1 (loss of ketene): broken O2–C3, C4–H5; formed C1–H5; ΔE = -50 ± 2 kJ/mol, barrier 168 ± 2 kJ/mol

C#CO[CH:1]1[CH2:2][N:3](C)[CH2:4]1 → C#CO[CH:1]=[CH2:4].C[N:3]=[CH2:2] (retro-[2+2] cycloaddition): broken C1–C2, N3–C4; ΔE = +59 ± 2 kJ/mol, barrier 256 ± 9 kJ/mol

CN1C[CH:3]([O:2]C#[CH:1])C1 → CN1C[CH:3]([CH:1]=C=[O:2])C1 ([1,3] shift of a group): broken O2–C3; formed C1–C3; ΔE = -164 ± 2 kJ/mol, barrier 265 ± 2 kJ/mol

CN1C[CH:2](OC#[CH:1])C1 → CN1C[C:2](=[O+][C-]=[CH2:1])C1 ([1,4] hydrogen shift): broken C2–H3; formed C1–H3; ΔE = +168 ± 2 kJ/mol, barrier 270 ± 2 kJ/mol